Addition: 15 computed examples (gas phase, electronic energies; relative to separate molecules; closed-shell steps only; from a machine-learned potential)

barrier in eV
COCOCc1ccncc1.O=[O+][O-] | COC(OCc1ccncc1)OOO | 0.77 ± 0.10
Br.COCOCc1ccco1 | COCOCC1(Br)C=CCO1 | 0.85 ± 0.03
COCOCC(C)=O.N | COCOCC(C)(N)O | 1.38 ± 0.03
S=C1ON2CC12.S=CNS | S/N=C\S[C@@]1(S)ON2C[C@@H]21 | 1.55 ± 0.03
C=CO.COCOCc1ccco1 | COCOCC1(CC=O)CC=CO1 | 1.57 ± 0.02
C#[N+][O-].COCOCBr | COC(/C=N\O)OCBr | 2.22 ± 0.03
C1C[C@@H]2OC[C@H]12.CC#CC(=N)N | CC(=C=C(N)N)[C@H]1C[C@@H]2OC[C@@H]21 | 2.60 ± 0.04
N#CC1=CCC1.NC(=O)CO | N#C[C@@]1(O[C@H](N)CO)C=CC1 | 2.70 ± 0.03
C=CC1=CNO1.NC(O)=C=C=O | O=C=C=C(O)NCCC1=CNO1 | 2.89 ± 0.04
COCOCF.O=CO | OC(O)COCOCF | 3.57 ± 0.03
C=CC=C.COCOCC(N)=O | C=CCCC(OC)OCC(N)=O | 3.91 ± 0.04
COCOCCF.O=CO | COCOCC(F)C(O)O | 3.93 ± 0.03
CC(=O)O.COCOCO | CC(O)(O)COCOCO | 4.03 ± 0.02
CO.COCOCCC#N | COCOCCC(=N)CO | 4.12 ± 0.03
C#N.COCOCCC#N | COCOCC(C#N)C=N | 4.23 ± 0.03